Calculated reaction path (electronic energies, gas phase; ±0.3 kcal/mol)

C=CCC=C=CCC → C#CC(CC)CC=C ([3,3] sigmatropic shift)

Reactant (Å):
C -1.138 0.538 0.569
C -0.588 0.451 -0.616
C -0.017 0.346 -1.789
C -0.434 1.048 1.796
C -1.134 2.265 2.390
C 0.721 -0.883 -2.269
C 0.642 -2.035 -1.320
C 1.701 -2.614 -0.759
H -2.176 0.237 0.684
H -0.070 1.185 -2.474
H 0.598 1.288 1.542
H -0.402 0.249 2.542
H -0.641 2.594 3.304
H -1.133 3.093 1.682
H -2.171 2.034 2.633
H 0.301 -1.173 -3.237
H 1.766 -0.626 -2.452
H -0.352 -2.396 -1.083
H 2.705 -2.266 -0.963
H 1.591 -3.447 -0.080

Transition state (Å), 34.9 kcal/mol above it:
C -0.419 -0.049 0.417
C -0.578 0.850 -0.687
C -0.384 0.740 -1.942
C 0.282 0.509 1.651
C -0.553 1.550 2.381
C 0.493 -0.750 -2.448
C 0.165 -1.710 -1.472
C 0.494 -1.364 -0.115
H -1.389 -0.464 0.700
H -0.614 1.328 -2.812
H 1.235 0.942 1.342
H 0.513 -0.321 2.325
H -0.037 1.916 3.267
H -0.765 2.396 1.729
H -1.508 1.128 2.698
H 0.163 -0.940 -3.464
H 1.499 -0.345 -2.406
H -0.650 -2.398 -1.660
H 1.511 -0.985 -0.019
H 0.311 -2.145 0.618

Product (Å), at 0.9 kcal/mol:
C -0.314 -0.054 0.322
C -0.519 1.024 -0.649
C -0.660 1.915 -1.449
C 0.140 0.501 1.675
C -0.878 1.432 2.317
C 0.920 -1.737 -2.616
C 0.244 -1.756 -1.471
C 0.695 -1.083 -0.213
H -1.274 -0.559 0.465
H -0.793 2.689 -2.163
H 1.089 1.021 1.538
H 0.332 -0.348 2.335
H -0.518 1.798 3.277
H -1.077 2.290 1.677
H -1.823 0.914 2.487
H 0.550 -2.239 -3.498
H 1.866 -1.218 -2.697
H -0.707 -2.279 -1.423
H 1.655 -0.592 -0.380
H 0.840 -1.832 0.570

Bond lengths, start to saddle to product (Å; atoms in order): C3–C6 1.51, 1.80, 4.15; C1–C8 4.44, 1.69, 1.54